Loss of methylamine, calculated barrier and reaction energy (gas phase, no zero-point energy; products apart; closed-shell steps only; machine-learned potential, ±0.03 eV)

barrier, reaction energy in eV
CNC(O)OC(C)=N → CC(=N)OC=O.CN: 1.64, 0.57
CNC(NCN)(OC)OC → CN.COC(=NCN)OC: 2.41, 0.39
CNC1(C)CCN=CO1 → C=C1CCN=CO1.CN: 3.23, 1.10
C/C=C(CN)\C(C)=N/CC → CC=C=C(C)/N=C/C.CN: 3.73, 1.54
CN(C)C/C=C(\O)CN → CN.CN(C)CC=C=O: 4.31, 1.12